Calculated reactions and barriers (electronic energies, gas phase; relative to the pair in contact; products in contact; closed-shell steps only)

reactant: CS(CN=[C:1]=[NH:2])=[O:3].[NH4+:4]
product: C[S+]1CN=[C:1]([NH2:2])[O:3]1.[NH3:4]
bonds: broken N4–H5; formed C1–O3, N2–H5
reaction energy: -50 ± 2 kJ/mol
barrier: 7 ± 2 kJ/mol

reactant: CS(=O)C[N:1]=C=N.[NH4+:2]
product: CS(=O)C[NH:1]C#[NH+].[NH3:2]
bonds: broken N2–H3; formed N1–H3
reaction energy: 33 ± 2 kJ/mol
barrier: 34 ± 2 kJ/mol

reactant: O=C1C(F)=CC(=[O:2])[NH:1]1.[Br-]
product: O=C1C(F)=CC([OH:2])=[N:1]1.[Br-]
bonds: broken N1–H3; formed O2–H3
reaction energy: 53 ± 3 kJ/mol
barrier: 100 ± 3 kJ/mol

reactant: O=C1C(F)=C[C:2](=O)[NH:1]1.[Br-:3]
product: O=[C:2](/C=C(/F)C([O-])=[NH:1])[Br:3]
bonds: broken N1–C2; formed C2–Br3
reaction energy: 177 ± 3 kJ/mol
barrier: 220 ± 3 kJ/mol

reactant: C=[O+:2][CH3:3].NC(C1=CC(=O)NC1=O)=[O:1]
product: C=[O:2].[NH2+]=C(C1=CC(=O)NC1=O)[O:1][CH3:3]
bonds: broken O2–C3; formed O1–C3
reaction energy: -3 ± 4 kJ/mol
barrier: 239 ± 4 kJ/mol

reactant: CC#CCN=C=[NH:1].[N-]=[N+]=[N-:2]
product: CC#CCN=C=[N-:1].[N-]=[N+]=[NH:2]
bonds: broken N1–H3; formed H3–N2
reaction energy: -3 ± 3 kJ/mol
barrier: 5 ± 3 kJ/mol

reactant: CC#CCN=[C:1]=N.[N-]=[N+]=[N-:2]
product: CC#CC/N=[C:1](/[NH-])[N:2]=[N+]=[N-]
bonds: formed C1–N2
reaction energy: 28 ± 3 kJ/mol
barrier: 61 ± 3 kJ/mol

reactant: C[C:3]#[C:2]CN=[C:1]=N.[N-]=[N+]=[N-:4]
product: C[C:3]1=[C:2]([N:4]=[N+]=[N-])CN=[C:1]1[NH-]
bonds: formed C1–C3, C2–N4
reaction energy: -98 ± 3 kJ/mol
barrier: 117 ± 3 kJ/mol

reactant: C[C:2]#[C:1]CN=C=N.[N+](=[N-:3])=[N-:4]
product: C[c:2]1[c:1](CN=C=N)[n:3]n[n-:4]1
bonds: formed C1–N3, C2–N4
reaction energy: -218 ± 3 kJ/mol
barrier: 117 ± 3 kJ/mol

reactant: C[O+]=[CH2:3].N=C=N[CH2:1][Cl:2]
product: CO[CH2:3][Cl:2].[NH+]#CN=[CH2:1]
bonds: broken C1–Cl2; formed Cl2–C3
reaction energy: -5 ± 2 kJ/mol
barrier: 12 ± 2 kJ/mol

reactant: C[S-:2].N#CCN=[C:1]=N
product: C[S:2]/[C:1]([NH-])=N\CC#N
bonds: formed C1–S2
reaction energy: -37 ± 2 kJ/mol
barrier: 6 ± 2 kJ/mol

reactant: C[S-:3].N#[C:2][CH2:1]N=C=N
product: C[S:3][C:2]#N.N=[C-]N=[CH2:1]
bonds: broken C1–C2; formed C2–S3
reaction energy: 178 ± 2 kJ/mol
barrier: 201 ± 2 kJ/mol

reactant: O=C1C(CCl)=CC(=[O:2])[NH:1]1.[Cl-]
product: O=C1C(CCl)=CC([OH:2])=[N:1]1.[Cl-]
bonds: broken N1–H3; formed O2–H3
reaction energy: 46 ± 3 kJ/mol
barrier: 70 ± 3 kJ/mol

reactant: O=C1C=[C:2]([CH2:3][Cl:4])[C:1](=O)N1.[Cl-:5]
product: O=C(C=[C:2]=[CH2:3])N[C:1](=O)[Cl:5].[Cl-:4]
bonds: broken C1–C2, C3–Cl4; formed C1–Cl5
reaction energy: 166 ± 3 kJ/mol
barrier: 309 ± 3 kJ/mol

reactant: O=C1C=C([c:1]2cc[c:2](Cl)cc2)C(=O)N1.O=[N+:4]=[O:3]
product: O=C1C=C([C@@:1]23C=C[C@@:2](Cl)(C=C2)[N+:4](=O)[O:3]3)C(=O)N1
bonds: formed C1–O3, C2–N4
reaction energy: 58 ± 5 kJ/mol
barrier: 67 ± 5 kJ/mol

reactant: CC(C)(C)C[O:1][CH3:2].[O-][N+]([O-])=[CH2:3]
product: CC(C)(C)C[O-:1].O=[N+]([O-])[CH2:3][CH3:2]
bonds: broken O1–C2; formed C2–C3
reaction energy: -6 ± 3 kJ/mol
barrier: 161 ± 3 kJ/mol

reactant: C=[N+:3]([O-])[O-:4].CO[CH2:1][C:2](C)(C)C
product: C=[N:3][O-].CO[CH2:1][O:4][C:2](C)(C)C
bonds: broken C1–C2, N3–O4; formed C1–O4, C2–O4
reaction energy: -23 ± 3 kJ/mol
barrier: 449 ± 9 kJ/mol

reactant: C[S-:3].N=C=NC[CH2:1][Cl:2]
product: C[S:3][CH2:1]CN=C=N.[Cl-:2]
bonds: broken C1–Cl2; formed C1–S3
reaction energy: -153 ± 2 kJ/mol
barrier: 43 ± 2 kJ/mol

reactant: C[S-:2].N=C=[N:1]CCCl
product: C[S:2][N:1]([C-]=N)CCCl
bonds: formed N1–S2
reaction energy: 144 ± 2 kJ/mol
barrier: 155 ± 2 kJ/mol

reactant: O=C1C=[C:1](c2ccc(Cl)cc2)C(=O)N1.[O-]N=[O:2]
product: O=N[O:2][C:1]1(c2ccc(Cl)cc2)C=C([O-])NC1=O
bonds: formed C1–O2
reaction energy: 45 ± 5 kJ/mol
barrier: 50 ± 5 kJ/mol

reactant: CN=C=[NH:1].[N-]=[N+]=[N-:2]
product: CN=C=[N-:1].[N-]=[N+]=[NH:2]
bonds: broken N1–H3; formed H3–N2
reaction energy: 6 ± 2 kJ/mol
barrier: 9 ± 2 kJ/mol

reactant: CN=[C:1]=N.[N-]=[N+]=[N-:2]
product: C/N=[C:1](/[NH-])[N:2]=[N+]=[N-]
bonds: formed C1–N2
reaction energy: 42 ± 2 kJ/mol
barrier: 69 ± 2 kJ/mol